Computed reactions and their energies (electronic energies, gas phase; from a machine-learned potential, ±0.03 eV)

{
 "reactant": "C[BH2-]C(C#[O+])CCC#N",
 "reactions_ev": [
  {
   "product": "CBC(C=O)CCC#N",
   "reaction_energy": -0.99,
   "type": "[1,3] hydrogen shift"
  },
  {
   "product": "CBC(=C=O)CCC=N",
   "reaction_energy": -0.83
  }
 ]
}